Lowest calculated barriers found (gas phase, no zero-point energy; relative to separate molecules; products apart, ions in contact; closed-shell steps only)

Reactions of CB1CCNOC1(C)C(C)=O
→ CB(CCNC(C)=O)C(C)=O: barrier 206 ± 3 kJ/mol   reaction energy -185 ± 3 kJ/mol
→ CB=CCN.CC(=O)C(C)=O: barrier 317 ± 9 kJ/mol   reaction energy +67 ± 3 kJ/mol


Reactions of C=C(Cl)/C(C)=N\C(C)C
→ C/C=N/C(C)=C(/Cl)CC: barrier 284 ± 3 kJ/mol   reaction energy -15 ± 3 kJ/mol


Reactions of CNC(CO)SC#CC[SiH3]
→ C/[NH+]=C/CO.[SiH3]CC#C[S-]: barrier 119 ± 3 kJ/mol   reaction energy +79 ± 3 kJ/mol
→ C/N=C/CO.[SiH3]CC=C=S: barrier 131 ± 3 kJ/mol   reaction energy +41 ± 3 kJ/mol
→ CN[C@H]1CO[C@H](C[SiH3])[C]S1: barrier 289 ± 3 kJ/mol   reaction energy +92 ± 3 kJ/mol


Reactions of C=C(S)SC.SC(Br)N1CC1
→ CS[C@](C)(S)S[C@H](Br)N1CC1: barrier 190 ± 9 kJ/mol   reaction energy -90 ± 3 kJ/mol


Reactions of CC(=O)[C@]1(N)O[C@@H]1C
→ CC(=O)C(=N)C(C)O: barrier 148 ± 2 kJ/mol   reaction energy -61 ± 2 kJ/mol
→ C=CC(N)(O)C(C)=O: barrier 265 ± 2 kJ/mol   reaction energy -50 ± 2 kJ/mol
→ C=C(O)[C@]1(N)O[C@@H]1C: barrier 295 ± 2 kJ/mol   reaction energy +24 ± 2 kJ/mol


Reactions of C#CC(=N)Br.C=C1CC(O)N1
→ [NH-]C(Br)=C=CCC1=[NH+]C(O)C1: barrier 61 ± 3 kJ/mol   reaction energy +22 ± 3 kJ/mol
→ C=C(CC1=NC(O)C1)C(=N)Br: barrier 108 ± 3 kJ/mol   reaction energy -191 ± 3 kJ/mol
→ C=C(CC1=CC(O)N1)C(=N)Br: barrier 139 ± 3 kJ/mol   reaction energy -139 ± 3 kJ/mol